Computed reactions, easiest found (electronic energies, gas phase; products apart; closed-shell steps only; ±0.6 kcal/mol)

Reactions of CC[C@H](C)[C@](C)(O)CN

| product | reaction energy (kcal/mol) | barrier (kcal/mol) |
|---|---|---|
| CC(=O)CN.CCCC | 9.8 | 85.5 |
| C.CCC(C)C(=O)CN | 6.6 | 88.5 |
| C.CC/C(C)=C(/O)CN | 15.9 | 104.1 |